Calculated reactions (gas phase, electronic energies; relative to separate molecules; closed-shell steps only; machine-learned potential)

Start: C1=C2OCNN2CS1

| product | barrier (kcal/mol) |
|---|---|
| C=NN1CSC=C1O | 34.4 ± 2.1 |
| C=N.[O-]C1=NC[S+]=C1 | 36.0 ± 0.6 |

Start: C=COCOC(=C=O)C=C

| product | barrier (kcal/mol) |
|---|---|
| C=COC=O.CC=C=C=O | 56.3 ± 0.4 |
| C=C.C=CC(=C=O)OC=O | 100.7 ± 0.4 |

Start: CC(=O)OS

| product | barrier (kcal/mol) |
|---|---|
| CC1(O)OS1 | 38.1 ± 0.3 |
| C=C=O.OS | 69.9 ± 0.4 |
| C=C(O)OS | 76.2 ± 0.3 |

Start: CC(C)(O)CNO

| product | barrier (kcal/mol) |
|---|---|
| CC(C)(O)C=N.O | 59.0 ± 0.5 |
| C=C(C)CNO.O | 68.0 ± 0.5 |
| CC(C)(O)NCO | 82.7 ± 2.1 |
| CC(C)=O.CNO | 90.8 ± 0.5 |
| C.CC(=O)CNO | 93.4 ± 0.5 |

Start: CC(NCF)N(C)N

| product | barrier (kcal/mol) |
|---|---|
| C=NC(C)N(C)N.F | 39.5 ± 0.6 |
| C=NC(C)NCF.N | 70.6 ± 0.6 |
| CN=N.C[CH-][NH2+]CF | 82.0 ± 0.6 |
| C.CN(N)/C=N/CF | 92.5 ± 0.6 |
| C.CN(N)/C=N\CF | 106.7 ± 0.6 |

Start: C=CC(S)OCC

| product | barrier (kcal/mol) |
|---|---|
| C=CC=S.CCO | 37.6 ± 0.5 |
| C/C=C/S.CC=O | 47.5 ± 0.5 |
| CCO/C=C/CS | 47.7 ± 2.1 |
| CCO[C@@H]1S[C@@H]1C | 51.3 ± 0.5 |
| CCO[C@@H]1S[C@H]1C | 60.2 ± 0.5 |
| C=C.C=CC(O)S | 70.7 ± 0.5 |

Start: CC1=NC(Br)([SiH2]N)CC1

| product | barrier (kcal/mol) |
|---|---|
| Br.CC1=CCC([SiH2]N)=N1 | 30.7 ± 0.7 |
| CC1=N[C@@H]([Si@@H](N)Br)CC1 | 34.9 ± 0.6 |

Start: C=C1CC(=C=O)NC(F)C1

| product | barrier (kcal/mol) |
|---|---|
| C=C1CC=NC(=C=O)C1.F | 42.2 ± 0.7 |
| O=C1C[C@@]23C[C@@H](F)N[C@@]12C3 | 50.1 ± 0.8 |
| C=C1CC(=N)C(=O)C(F)C1 | 72.3 ± 2.2 |
| C=C(CC#N)CCF.[C-]#[O+] | 83.9 ± 0.7 |

Start: C=C(C1=COC(Cl)C1)C(C)C

| product | barrier (kcal/mol) |
|---|---|
| C=C(c1ccoc1)C(C)C.Cl | 40.9 ± 0.8 |
| CC(C)C1=C2C[C@@H](Cl)O[C@H]2C1 | 45.7 ± 0.8 |
| C[C@@H]1C[C@]1(C)C1=CO[C@@H](Cl)C1 | 77.3 ± 2.1 |

Start: C=CSCN=C=C(C)O

| product | barrier (kcal/mol) |
|---|---|
| C/C(O)=C1/CC=[S+]C[N-]1 | 21.6 ± 0.7 |
| C=C=S.C=N/C=C(/C)O | 44.4 ± 0.6 |

Start: NC(N)=CCF.[C-]#[N+]C(=O)/C(F)=N/C

| product | barrier (kcal/mol) |
|---|---|
| C/N=C(F)/C(O)=N/[C]N/C(N)=C/CF | 41.3 ± 1.0 |

Start: C#COCOC.C=C=NC#CC

| product | barrier (kcal/mol) |
|---|---|
| C=C1C=C(OCOC)C(C)=C=N1 | 18.0 ± 0.8 |
| C=C1N=C=C(C)C=C1OCOC | 23.9 ± 0.8 |
| C=C=NC(=C=C)C(=C)OCOC | 30.5 ± 0.8 |